Isomers, calculated energies in kcal/mol (electronic energies, gas phase; best shapes found; ±0.5 kcal/mol)

C[C@@H]1[C@H]2C[C@H](C2)[C@@H]1O  0
C=CC(O)/C=C/CC  8
C=CC(O)C1CCC1  11

N#CC[C@@H]1CC=C[C@H](O)C1  0
N#CC/C=C/C1CCCO1  15
C=CCC(O)/C=C/CC#N  23

CC[C@@]1(N)SCN[C@@H]1F  0
CCC(=N)C(F)NCS  11
C=N[C@H](F)[C@](N)(S)CC  16
C=[NH+][C@H](F)[C@](N)([S-])CC  41

C=C([SiH2]O)C(C)C  0
CC(C)[C@@H]1C[Si@H]1O  11
C/C(=[SiH]/O)C(C)C  22
CC(C)C1(C)O[SiH2]1  27

C=CC(O)ON=O  0
C=CC(O)[N+](=O)[O-]  0
O=NOC/C=C\O  1
O=NOC/C=C/O  2